Calculated reactions (electronic energies, gas phase; closed-shell steps only; ±0.5 kcal/mol)

CC/[C:1](=C/[NH2:2])[O:3][CH3:4]>>CC[C:1](C=[NH:2])([OH:3])[CH3:4]
broken N2–H5, O3–C4; formed C1–C4, O3–H5
barrier 67.9 kcal/mol

C[CH2:1]/[C:2](=C/N)[O:3]C>>C[CH:1]=[C:2]=CN.C[OH:3]
broken C1–H4, C2–O3; formed O3–H4
barrier 80.4 kcal/mol

CC/[C:1](=C/[NH2:2])OC>>CC[CH:1](C=[NH:2])OC
broken N2–H3; formed C1–H3
barrier 82.3 kcal/mol